Calculated reactions, lowest barriers found (gas phase, electronic energies; relative to separate molecules)

Start: C=CO.O=CCCO
- C=COC(O)CCO: reaction energy -9.6 ± 0.3 kcal/mol, Ea = 38.6 ± 0.3 kcal/mol
- CC(O)OCCC=O: reaction energy -22.2 ± 0.3 kcal/mol, Ea = 48.1 ± 0.3 kcal/mol
- O=CCOCCCO: reaction energy -8.7 ± 0.3 kcal/mol, Ea = 51.1 ± 0.3 kcal/mol
- O=CCCOCCO: reaction energy -12.6 ± 0.3 kcal/mol, Ea = 60.9 ± 0.3 kcal/mol


Start: CS.c1coc(C2CC2)c1
- CS[C@H]1C=C[C@H](C2CC2)O1: reaction energy -3.1 ± 0.7 kcal/mol, Ea = 39.2 ± 0.7 kcal/mol
- CSC1C=C(C2CC2)OC1: reaction energy -6.3 ± 0.7 kcal/mol, Ea = 46.7 ± 2.1 kcal/mol
- CSC1CC=C(C2CC2)O1: reaction energy -7.2 ± 0.7 kcal/mol, Ea = 48.9 ± 0.7 kcal/mol